Isomers by computed energy, kcal/mol (gas phase, electronic energies; best shapes found; machine-learned potential, ±0.7 kcal/mol)

isomer,energy
C=CC(Cl)OC/C=C/c1ccncc1,0
C=CC(Cl)O/C=C/Cc1ccncc1,1
Cl/C=C/COC/C=C/c1ccncc1,4

isomer,energy
CCC(=S)[C@H](F)[C@H](C)Cl,0
C/C=C(\S)[C@H](F)[C@H](C)Cl,3
CC/C(S)=C(\F)C(C)Cl,3

isomer,energy
C=C[C@@H]1OC[C@H]2ON1O[C@@H]2[C@H]1CO1,0
C=C[C@H](OC/C=C/[C@H]1CO1)ON=O,4
C=C[C@H](OC/C=C/[C@H]1CO1)[N+](=O)[O-],6
C=C/C(OC/C=C/C1CO1)=[N+](/[O-])O,15

isomer,energy
CC1(C(=S)NO)CC1,0
CCC1(C)S/C1=N\O,2
CC1(/C(S)=N\O)CC1,5
CCC1(C)S/C1=[NH+]/[O-],18

isomer,energy
CCC1CCCC(=O)N1C,0
CCC1CCC=C(O)N1C,24
C/C=C/CCC/C(O)=N/C,30
CCC1CCC=C([O-])[NH+]1C,40
CC/C=C\C/C=C(/O)NC,42

isomer,energy
CSC#CCc1occc1Cl,0
C#CC(Cl)C(=O)CC#CSC,33
CSC#CCC1OC=C=C1Cl,61